Lowest calculated barriers found (gas phase, electronic energies; relative to separate molecules; machine-learned potential)

**CC(=N)CC#N.Nc1ccccc1**
  CC(=N)CC(=N)C1C=CC=CC1=N   reaction energy 19 ± 1 kcal/mol, barrier 37 ± 1 kcal/mol  (addition)
  C=C(CC#N)NC1C=CC=C(N)C1   reaction energy 18 ± 1 kcal/mol, barrier 55 ± 1 kcal/mol  (addition)

* * *

**CCC=N.Nc1ccccc1**
  CC[C@H](N)[C@@H]1C=CC=CC1=N   reaction energy 8 ± 1 kcal/mol, barrier 32 ± 1 kcal/mol  (addition)
  CC[C@H]1N[C@@H]2C=C[C@H]1C=C2N   reaction energy 15 ± 1 kcal/mol, barrier 43 ± 1 kcal/mol  ([4+2] cycloaddition)
  CC[C@H]1N[C@@H]2C=C[C@@]1(N)C=C2   reaction energy 20 ± 1 kcal/mol, barrier 44 ± 1 kcal/mol  ([4+2] cycloaddition)
  CCC(=N)C1(N)C=CCC=C1   reaction energy 12 ± 1 kcal/mol, barrier 63 ± 1 kcal/mol  (addition)
  CC/C=N/[C@@H]1C=C[C@@H](N)C=C1   reaction energy 21 ± 1 kcal/mol, barrier 78 ± 1 kcal/mol  (addition)
  N=CCCC1C=CCC=C1N   reaction energy 13 ± 1 kcal/mol, barrier 81 ± 1 kcal/mol  (addition)
  CCCNC1C=CC=CC1=N   reaction energy 16 ± 1 kcal/mol, barrier 103 ± 1 kcal/mol  (addition)

* * *

**CC=N.Nc1ccccc1**
  C[C@H]1N[C@@H]2C=C[C@@]1(N)C=C2   reaction energy 20 ± 1 kcal/mol, barrier 42 ± 1 kcal/mol  ([4+2] cycloaddition)
  CCNC1C=CC=CC1=N   reaction energy 16 ± 1 kcal/mol, barrier 54 ± 1 kcal/mol  (addition)
  C=CNC1(N)C=CC=CC1   reaction energy 19 ± 1 kcal/mol, barrier 55 ± 1 kcal/mol  (addition)
  CC(=N)C1C=CCC=C1N   reaction energy 6 ± 1 kcal/mol, barrier 62 ± 1 kcal/mol  (addition)

* * *

**B.CC(=N)c1ccc(C)cc1**
  BC1C=C(C(C)=N)CC=C1C   reaction energy -2 ± 1 kcal/mol, barrier 36 ± 1 kcal/mol  (addition)
  CC(=[NH2+])C1=CC=C(C)[C@H]2[BH2-][C@@H]12   reaction energy -5 ± 1 kcal/mol, barrier 36 ± 1 kcal/mol

* * *

**C1=CCC=C1.CC(=N)NC(C)=O**
  CC(=O)N[C@]1(C)N[C@@H]2C=C[C@H]1C2   reaction energy -11 ± 1 kcal/mol, barrier 27 ± 1 kcal/mol  ([4+2] cycloaddition)
  C=C(NC(C)=N)OC1CC=CC1   reaction energy 10 ± 1 kcal/mol, barrier 48 ± 1 kcal/mol  (addition)
  CC(=O)/N=C(/C)NC1CC=CC1   reaction energy -16 ± 1 kcal/mol, barrier 49 ± 1 kcal/mol  (addition)
  CC(=N)NC(=O)CC1C=CCC1   reaction energy -19 ± 1 kcal/mol, barrier 53 ± 1 kcal/mol  (addition)
  CC(=N)N(C(C)=O)C1C=CCC1   reaction energy -9 ± 1 kcal/mol, barrier 62 ± 1 kcal/mol  (addition)

* * *

**C1=CCC=C1.N=CCN**
  NC[C@H]1N[C@@H]2C=C[C@H]1C2   reaction energy -17 ± 1 kcal/mol, barrier 23 ± 1 kcal/mol  ([4+2] cycloaddition)
  N/C=C\NC1C=CCC1   reaction energy -15 ± 1 kcal/mol, barrier 34 ± 1 kcal/mol  (addition)
  N/C=C/NC1C=CCC1   reaction energy -12 ± 1 kcal/mol, barrier 38 ± 1 kcal/mol  (addition)
  N/C=C\NC1CC=CC1   reaction energy -15 ± 1 kcal/mol, barrier 41 ± 1 kcal/mol  (addition)
  N=CCNC1C=CCC1   reaction energy -13 ± 1 kcal/mol, barrier 61 ± 2 kcal/mol  (addition)

* * *

**C1=CCC=C1.COC(=O)C(C)=N**
  COC(=O)[C@]1(C)N[C@@H]2C=C[C@H]1C2   reaction energy -17 ± 1 kcal/mol, barrier 18 ± 1 kcal/mol  ([4+2] cycloaddition)
  COC(=O)[C@]1(C)N[C@H]2C=C[C@@H]1C2   reaction energy -15 ± 1 kcal/mol, barrier 19 ± 1 kcal/mol  ([4+2] cycloaddition)
  COC(=O)C(C)NC1C=CC=C1   reaction energy -7 ± 1 kcal/mol, barrier 42 ± 1 kcal/mol  (addition)
  COC(=O)C(=N)CC1C=CCC1   reaction energy -18 ± 1 kcal/mol, barrier 54 ± 2 kcal/mol  (addition)

* * *

**C1=CCC=C1.CC(=N)OC(F)(F)F**
  C[C@]1(OC(F)(F)F)N[C@H]2C=C[C@@H]1C2   reaction energy -12 ± 1 kcal/mol, barrier 26 ± 1 kcal/mol  ([4+2] cycloaddition)
  C=C(NC1C=CCC1)OC(F)(F)F   reaction energy -5 ± 1 kcal/mol, barrier 40 ± 1 kcal/mol  (addition)
  C=C(NC1CC=CC1)OC(F)(F)F   reaction energy -5 ± 1 kcal/mol, barrier 44 ± 1 kcal/mol  (addition)
  CC(NC1C=CC=C1)OC(F)(F)F   reaction energy -6 ± 1 kcal/mol, barrier 48 ± 1 kcal/mol  (addition)
  N=C(CC1C=CCC1)OC(F)(F)F   reaction energy -18 ± 1 kcal/mol, barrier 52 ± 2 kcal/mol  (addition)
  C/C(=N\C1C=CCC1)OC(F)(F)F   reaction energy -13 ± 1 kcal/mol, barrier 53 ± 1 kcal/mol  (addition)

* * *

**C1=CCC=C1.COC(C)=N**
  CO[C@]1(C)N[C@@H]2C=C[C@H]1C2   reaction energy -3 ± 1 kcal/mol, barrier 35 ± 1 kcal/mol  ([4+2] cycloaddition)
  C=C(NC1C=CCC1)OC   reaction energy -2 ± 1 kcal/mol, barrier 46 ± 1 kcal/mol  (addition)
  C=C(NC1CC=CC1)OC   reaction energy -1 ± 1 kcal/mol, barrier 47 ± 1 kcal/mol  (addition)
  COC(=N)CC1C=CCC1   reaction energy -18 ± 1 kcal/mol, barrier 54 ± 2 kcal/mol  (addition)
  CC(=N)OCC1C=CCC1   reaction energy -21 ± 1 kcal/mol, barrier 55 ± 1 kcal/mol  (addition)
  COC(C)NC1C=CC=C1   reaction energy 2 ± 1 kcal/mol, barrier 55 ± 1 kcal/mol  (addition)

* * *

**C1=CCC=C1.CC(=N)C=O**
  CC(N)(C=O)C1C=CC=C1   reaction energy -18 ± 1 kcal/mol, barrier 19 ± 1 kcal/mol  (addition)
  C=C(C=O)NC1C=CCC1   reaction energy -17 ± 1 kcal/mol, barrier 37 ± 1 kcal/mol  (addition)
  CC(=N)C(=O)C1C=CCC1   reaction energy -24 ± 1 kcal/mol, barrier 37 ± 1 kcal/mol  (addition)
  C=C(C=O)NC1CC=CC1   reaction energy -17 ± 1 kcal/mol, barrier 38 ± 1 kcal/mol  (addition)
  C/C(C=O)=N\C1C=CCC1   reaction energy -15 ± 1 kcal/mol, barrier 50 ± 2 kcal/mol  (addition)

* * *

**C1=CCC=C1.C=CCC=N**
  N=CC[C@H]1C[C@H]2C=C[C@@H]1C2   reaction energy -28 ± 1 kcal/mol, barrier 19 ± 1 kcal/mol  ([4+2] cycloaddition)
  N=CC[C@H]1C[C@@H]2C=C[C@H]1C2   reaction energy -28 ± 1 kcal/mol, barrier 22 ± 1 kcal/mol  ([4+2] cycloaddition)
  CC(CC=N)C1C=CC=C1   reaction energy -25 ± 1 kcal/mol, barrier 32 ± 1 kcal/mol  (addition)
  N=C/C=C\CC1C=CCC1   reaction energy -22 ± 1 kcal/mol, barrier 33 ± 1 kcal/mol  (addition)
  C=C/C=C\NC1CC=CC1   reaction energy -18 ± 1 kcal/mol, barrier 40 ± 1 kcal/mol  (addition)
  C=CCC(=N)C1C=CCC1   reaction energy -24 ± 1 kcal/mol, barrier 42 ± 1 kcal/mol  (addition)

* * *

**C1=CCC=C1.CC(=N)c1ccco1**
  CC(=N)[C@]12C=C[C@H](O1)[C@H]1CC=C[C@H]12   reaction energy -7 ± 1 kcal/mol, barrier 21 ± 1 kcal/mol  ([4+2] cycloaddition)
  CC(N)(c1ccco1)C1C=CC=C1   reaction energy -15 ± 1 kcal/mol, barrier 22 ± 1 kcal/mol  (addition)
  C[C@]1(c2ccco2)N[C@@H]2C=C[C@H]1C2   reaction energy -12 ± 1 kcal/mol, barrier 22 ± 1 kcal/mol  ([4+2] cycloaddition)
  CC(=N)C1=C[C@H]2[C@@H](O1)[C@@H]1C=C[C@H]2C1   reaction energy -15 ± 1 kcal/mol, barrier 25 ± 1 kcal/mol  ([4+2] cycloaddition)
  CC(=N)[C@]12C=C[C@H](O1)[C@@H]1C=CC[C@@H]12   reaction energy -9 ± 1 kcal/mol, barrier 25 ± 1 kcal/mol  ([4+2] cycloaddition)
  CC(=N)[C@]12OC=C[C@H]1[C@@H]1C=C[C@H]2C1   reaction energy -10 ± 1 kcal/mol, barrier 26 ± 1 kcal/mol  ([4+2] cycloaddition)
  CC(=N)C1=CCC(C2C=CC=C2)O1   reaction energy -6 ± 1 kcal/mol, barrier 41 ± 1 kcal/mol  (addition)
  CC(=N)C1(C2C=CC=C2)C=CCO1   reaction energy 0 ± 1 kcal/mol, barrier 46 ± 2 kcal/mol  (addition)